Loss of acetaldehyde, calculated barrier (gas phase, electronic energies; closed-shell steps only; machine-learned potential, ±0.7 kcal/mol)

(barrier; kcal/mol)
C=COC(Cl)(/C=C/C)OC=O>>CC=C=C(Cl)OC=O.CC=O  61.7
C=COC(C)(Br)CC(C)=N>>C=C(Br)CC(C)=N.CC=O  50.4
B/C(=C\C(C)O)C(C)C>>BC(=C)C(C)C.CC=O  89.7
CC(O)ON(C)C>>CC=O.CN(C)O  49.4
CCOC1CNOC=N1>>C1=NCONC1.CC=O  57.5
C=CO[C@](O)([C@H](O)F)[C@H](C)Br>>CC=O.C[C@H](Br)C(=O)[C@H](O)F  31.6
CC(O)C(C)(C)CF>>CC(C)CF.CC=O  91.3
CSC(C)(C)C(C)=O>>C=C(C)SC.CC=O  86.5
C=CO[C@](O)([C@H](O)F)[C@H](C)Br>>CC(Br)/C(O)=C(\O)F.CC=O  59.3
C=COC(=C=C=NO)CO>>CC=O.OC=C=C=C=NO  64.2
CCOC(C)(S)C(C)=O>>C/C(O)=C(/C)S.CC=O  57.8
C=COC(C)(Br)CC(C)=N>>CC(=N)/C=C(\C)Br.CC=O  49.9